Easiest reactions found, calculated (gas phase, no zero-point energy; products apart; machine-learned potential, ±3 kJ/mol)

Reactions of COC(C)/C(=C\Cl)C(C)(C)S
  CO[C@H](C)C(=C(C)C)[C@@H](S)Cl   activation energy 201 kJ/mol, energy change -7 kJ/mol
  C/C=C(\CCl)C(C)(C)S.C=O   activation energy 210 kJ/mol, energy change +30 kJ/mol
  C/C=C(/CCl)C(C)(C)S.C=O   activation energy 212 kJ/mol, energy change +49 kJ/mol
  CO[C@H](C)[C@]1(CCl)SC1(C)C   activation energy 232 kJ/mol, energy change -24 kJ/mol
  CO[C@H](C)[C@@]1(CCl)SC1(C)C   activation energy 243 kJ/mol, energy change -32 kJ/mol
  C=C/C(=C\Cl)C(C)(C)S.CO   activation energy 294 kJ/mol, energy change +68 kJ/mol